Lowest calculated barriers found (gas phase, no zero-point energy; relative to separate molecules; products apart, ions in contact; closed-shell steps only; machine-learned potential)

**CON(C)/C=C(/C)C(C)=O**

| product | reaction energy (kJ/mol) | barrier (kJ/mol) |
|---|---|---|
| C/N=C/[C@]1(C)O[C@]1(C)OC | -80 ± 3 | 208 ± 9 |
| CO/N=C/C(C)=C(/C)OC | 16 ± 3 | 250 ± 3 |

**C=C/C=C\C#[N+]COC**

| product | reaction energy (kJ/mol) | barrier (kJ/mol) |
|---|---|---|
| C=C/C=C\C=[N+]=C.C=O | 55 ± 3 | 132 ± 3 |
| C=CC=C=C=NC[OH+]C | 184 ± 3 | 212 ± 3 |
| C.C=C/C=C\C#[N+]C=O | 33 ± 3 | 369 ± 3 |

**C[C@H](O)C[C@H](C)F**

| product | reaction energy (kJ/mol) | barrier (kJ/mol) |
|---|---|---|
| C=CCC(C)O.F | 69 ± 2 | 238 ± 2 |
| C/C=C/C(C)O.F | 65 ± 2 | 258 ± 2 |
| C/C=C\C(C)O.F | 72 ± 2 | 268 ± 2 |
| C/C=C/C(C)F.O | 61 ± 2 | 290 ± 2 |
| C=CCC(C)F.O | 67 ± 2 | 302 ± 2 |
| CC(C)F.CC=O | 57 ± 2 | 383 ± 2 |

**CC[C@H](C)C(C)(C)[C@H](N)CO**

| product | reaction energy (kJ/mol) | barrier (kJ/mol) |
|---|---|---|
| C=C(N)C(C)(C)C(C)CC.O | 28 ± 3 | 317 ± 3 |
| CCC(C)C(C)C.N/C=C\O | 71 ± 3 | 470 ± 3 |

**C=C(/C=C\Cl)CO**

| product | reaction energy (kJ/mol) | barrier (kJ/mol) |
|---|---|---|
| OCC1=CC(Cl)C1 | 26 ± 2 | 219 ± 2 |
| C=C1C=COC1.Cl | 9 ± 2 | 227 ± 2 |
| CC1(/C=C\Cl)CO1 | 39 ± 2 | 286 ± 2 |
| C=C1COC(Cl)C1 | -53 ± 2 | 293 ± 2 |
| C=C1COC1CCl | 45 ± 2 | 323 ± 2 |

**C[C@H](N)[C@H](O)F.OC(F)C1=NC1**

| product | reaction energy (kJ/mol) | barrier (kJ/mol) |
|---|---|---|
| C[C@H](N)[C@H](O)F.O=CF.[C-]#[N+]C | -62 ± 4 | 177 ± 4 |